[1,5] shift of a group, calculated barrier and reaction energy (electronic energies, gas phase; closed-shell steps only)

(barrier, reaction energy; eV)
CN1CCC(=C=C(Cl)C=O)S1>>CN1CCC#C/C(Cl)=C\OS1  1.90 ± 0.10  1.00 ± 0.03
C#C/C(O)=N\CC>>C=NC(O)=C=CC  3.26 ± 0.02  0.41 ± 0.02
CCN1CN=C(C)C=N1>>CCN1CN=NC=C1C  2.86 ± 0.03  0.33 ± 0.03
CC[C@@H]1C(N)=NC=N[C@H]1F>>CCN1C=NC(N)=CC1F  3.20 ± 0.03  0.06 ± 0.03
C=C/C(CCl)=C(/C)CCl>>C=C(C)/C(=C\CCl)CCl  1.85 ± 0.03  0.00 ± 0.03
CN1CCC(=C=C(Cl)C=O)S1>>CN1CCO/C=C(/Cl)C#CS1  3.25 ± 0.09  1.41 ± 0.03